[R]C1CN1 with vinyl alcohol (addition): computed barriers for 6 substituents R (electronic energies, gas phase; relative to separate molecules; closed-shell steps only; lowest routes found; from a machine-learned potential, ±0.6 kcal/mol)

R = hydroxy: C=CO.OC1CN1 → C[C@@H](O)N1C[C@@H]1O

| R | barrier (kcal/mol) | reaction energy (kcal/mol) |
|---|---|---|
| H | 48 | -25 |
| hydroxy | 49 | -24 |
| cyano | 51 | -24 |
| chloromethyl | 53 | -25 |
| dimethylphosphino | 54 | -24 |
| methoxymethyl | 56 | -24 |